Calculated reactions (gas phase, electronic energies; relative to separate molecules; from a machine-learned potential, ±0.8 kcal/mol)

CC(OC(F)(F)F)=[C:1]=[O:2].C[NH2:3].[OH2:4] → CC(OC(F)(F)F)=[C:1]([OH:2])[OH:4].C[NH2:3] (two become one): broken N3-H5, O4-H6; formed C1-O4, O2-H5, N3-H6; barrier -6.3 kcal/mol